Lowest calculated barriers found (gas phase, electronic energies; reactants and products apart; closed-shell steps only; from a machine-learned potential)

reaction, reaction energy, barrier (kJ/mol)
CC(=O)SCN.CPC(C)=C=N>>CC(=O)SCN.CPC(C)C#N,-98 ± 4,165 ± 4
CC(=O)SCN.CPC(C)=C=N>>CC(=C=N)P(C)C(C)(O)SCN,-18 ± 4,197 ± 4
CC(=O)SCN.CPC(C)=C=N>>CP[C@H](C)C(=N)[C@@H](N)SC(C)=O,-120 ± 4,305 ± 4
C/N=C(\CS)C(C)(C)C(C)=O>>C/N=C1\CSC(C)(O)C1(C)C,-38 ± 3,172 ± 3
C/N=C(\CS)C(C)(C)C(C)=O>>CNC1(C(C)(C)C(C)=O)CS1,4 ± 3,239 ± 3
C/N=C(\CS)C(C)(C)C(C)=O>>C=NC(=C)C(C)(C)C(C)=O.S,91 ± 3,244 ± 3
C/N=C(\CS)C(C)(C)C(C)=O>>C/N=C(\CSC(C)=O)C(C)C,-25 ± 3,291 ± 3
C/N=C(\CS)C(C)(C)C(C)=O>>C/N=C/C(C)(C)C(C)=O.C=S,113 ± 3,296 ± 9
O=C1OC1CF.O=CC(O)Cl>>O=C[C@H](Cl)O[C@@]1(O)O[C@@H]1CF,-30 ± 3,169 ± 3
O=C1OC1CF.O=CC(O)Cl>>O=C[C@H](Cl)O[C@]1(O)O[C@@H]1CF,-25 ± 3,169 ± 3
COCO/C(C)=N/CO>>C=NC(=C)OCOC.O,98 ± 3,247 ± 3
COCO/C(C)=N/CO>>C=C(NCO)OCOC,52 ± 3,382 ± 3
COCO/C(C)=N/CO>>C.C=O.COCOC#N,163 ± 3,396 ± 3
CC1=NC[C@H](N)[C@H](N)C1(C)C>>CC1(C)[C@H]2N[C@]1(C)NC[C@@H]2N,72 ± 3,310 ± 3
CC1=NC[C@H](N)[C@H](N)C1(C)C>>C/C(=N/CC(N)C=N)C(C)C,68 ± 3,426 ± 3
CC1=NC[C@H](N)[C@H](N)C1(C)C>>C/C(=N/CC=N)C(C)(C)CN,105 ± 3,438 ± 3
CC1=NC[C@H](N)[C@H](N)C1(C)C>>C/C(=N/CCN)C(C)(C)C=N,98 ± 3,463 ± 3
CC1=NC[C@H](N)[C@H](N)C1(C)C>>C/N=C(/C)C(C)(C)C(N)C=N,107 ± 3,493 ± 3
CC12NN1C(O)=C2N=O>>CC(=N)/N=C(/O)C#[N+][O-],-255 ± 3,58 ± 9
CC12NN1C(O)=C2N=O>>Cc1[nH]nc(O)c1N=O,-315 ± 3,64 ± 3
CC[C@H]1C(=O)[C@@H]1C>>C=C/C(O)=C\CC,-55 ± 1,187 ± 1
CC[C@H]1C(=O)[C@@H]1C>>C/C=C\C(O)=C/C,-54 ± 1,187 ± 1
CC[C@H]1C(=O)[C@@H]1C>>C/C=C/C(=O)CC,-112 ± 1,192 ± 1
CC[C@H]1C(=O)[C@@H]1C>>C=CC(=O)CCC,-96 ± 1,199 ± 1
CC[C@H]1C(=O)[C@@H]1C>>CC/C=C(/C)C=O,-91 ± 1,309 ± 1
Nc1ccc(C2CC(=O)OC2=O)cc1>>Nc1ccc(C(=C=O)CC(=O)O)cc1,95 ± 4,273 ± 4
Nc1ccc(C2CC(=O)OC2=O)cc1>>Nc1ccc(C(C=C=O)C(=O)O)cc1,100 ± 4,276 ± 4
Nc1ccc(C2CC(=O)OC2=O)cc1>>N=C1C=CC(C2CC(=O)OC2=O)=CC1,116 ± 4,345 ± 4